Isomers by computed energy, kJ/mol (electronic energies, gas phase; best shapes found)

OC[C@@]12CC[Si@@H](CO1)C2  0
C=C(C=O)C[SiH](C)CO  13 ± 3
O/C=C1\CC[SiH](CO)C1  20 ± 3

C[C@@]12C[C@@H](CC/C1=C\F)CO2  0
CC1=CC(CO)CC/C1=C\F  20 ± 3
CC1=C(CF)CCC(CO)=C1  26 ± 3
CC1=C2CC[C@@H](CO)[C@H]1[C@H]2F  242 ± 3

C=C=C=C(C#CCl)CCCl  0
CC#C[C@@]1(C#CCl)C[C@@H]1Cl  11 ± 3
ClCCC1=C=C(Cl)CC#C1  159 ± 3

C#C/C(N=O)=C(/Cl)C=O  0
O=CC1(Cl)C=C1C#[N+][O-]  17 ± 9
O=CC1(Cl)C=C=C1N=O  194 ± 9